Easiest reactions found, calculated (electronic energies, gas phase; reactants and products apart; closed-shell steps only; machine-learned potential)

# C=CCOCNC(C)=O
- C=CC.CC(=O)NC=O: energy change -26 ± 3 kJ/mol; Ea = 192 ± 3 kJ/mol
- CC1=NCOCC(C)O1: energy change 18 ± 3 kJ/mol; Ea = 248 ± 3 kJ/mol
- C=CCOCNC(=C)O: energy change 109 ± 3 kJ/mol; Ea = 283 ± 3 kJ/mol
- CC(=O)N1COCC1C: energy change -54 ± 3 kJ/mol; Ea = 286 ± 3 kJ/mol
- CC(=O)N1CCCOC1: energy change -63 ± 3 kJ/mol; Ea = 314 ± 3 kJ/mol
- C.C=CCOCN=C=O: energy change 73 ± 3 kJ/mol; Ea = 380 ± 3 kJ/mol

# COCOC(C)=O.F
- COCOC(C)(O)F: energy change -6 ± 2 kJ/mol; Ea = 128 ± 2 kJ/mol
- CC(=O)O.COCF: energy change -3 ± 2 kJ/mol; Ea = 149 ± 2 kJ/mol

# Nc1ccc(COCC(F)F)cc1
- C=C1C=CC(N)=CC1.O=CC(F)F: energy change 174 ± 4 kJ/mol; Ea = 254 ± 4 kJ/mol
- N=C1C=CC(COCC(F)F)=CC1: energy change 116 ± 4 kJ/mol; Ea = 344 ± 4 kJ/mol

# OCC(F)(Cl)C[SiH3]
- C=C(Cl)CO.F[SiH3]: energy change -57 ± 2 kJ/mol; Ea = 161 ± 2 kJ/mol
- C=C(F)CO.[SiH3]Cl: energy change -3 ± 2 kJ/mol; Ea = 161 ± 2 kJ/mol
- Cl.OC/C(F)=C\[SiH3]: energy change 87 ± 2 kJ/mol; Ea = 224 ± 2 kJ/mol
- F.OC/C(Cl)=C\[SiH3]: energy change 72 ± 2 kJ/mol; Ea = 232 ± 2 kJ/mol
- OC(F)(C[SiH3])CCl: energy change -34 ± 2 kJ/mol; Ea = 258 ± 2 kJ/mol
- F.O/C=C(/Cl)C[SiH3]: energy change 63 ± 2 kJ/mol; Ea = 273 ± 2 kJ/mol
- C=O.FC(Cl)C[SiH3]: energy change 97 ± 2 kJ/mol; Ea = 425 ± 2 kJ/mol

# CC(=O)O.COCOC(C)=O
- COCOC(C)(O)OC(C)=O: energy change 12 ± 2 kJ/mol; Ea = 52 ± 2 kJ/mol
- C=C(O)OC(C)(O)OCOC: energy change 128 ± 2 kJ/mol; Ea = 192 ± 2 kJ/mol
- CC(=O)OCCC(=O)O.CO: energy change -13 ± 2 kJ/mol; Ea = 386 ± 9 kJ/mol

# C#C[C@]1(C)C[C@@H]1O
- C=C=C(C)CC=O: energy change -76 ± 1 kJ/mol; Ea = 114 ± 1 kJ/mol
- C#CC(C)CC=O: energy change -69 ± 1 kJ/mol; Ea = 235 ± 9 kJ/mol

# CSNC=C(C)C
- C=S.CC(C)C=N: energy change 70 ± 2 kJ/mol; Ea = 168 ± 2 kJ/mol
- C=C(C)/C=N/SC.[H][H]: energy change 112 ± 2 kJ/mol; Ea = 269 ± 2 kJ/mol

# CC/C(C)=C(/C)F
- C=C=C(C)CC.F: energy change 112 ± 2 kJ/mol; Ea = 293 ± 2 kJ/mol
- CC[C@]1(C)C[C@H]1F: energy change 51 ± 2 kJ/mol; Ea = 351 ± 2 kJ/mol
- CC(F)C1(C)CC1: energy change 27 ± 2 kJ/mol; Ea = 354 ± 9 kJ/mol